Isomers by computed energy, kcal/mol (electronic energies, gas phase; best shapes found; machine-learned potential, ±0.7 kcal/mol)

C=C(Br)/C=C\CCC(C)=O  0.0
CC(=O)C/C=C/[C@H]1C[C@@H]1Br  8.2
C[C@]1(O)C[C@H]1/C=C1\C[C@@H]1Br  37.5

---

COC(C)/C(C)=C/C=N  0.0
C=C(/C=C/N)C(C)OC  2.0
CO[C@H](C)C1=C[C@@H](N)C1  15.7
CO[C@H](C)[C@H]1C[C@@H]2N[C@H]12  28.0
CO[C@H](C)C1=C[C@@H]([NH3+])[CH-]1  82.8

---

C=C(/C=C\CC=O)CC#N  0.0
N#CC[C@H]1C[C@@H]1/C=C/C=O  2.7
N=C=C[C@H]1C[C@@H]1/C=C/C=O  28.7
N#CC[C@@]12C[C@@H]1[C@@H]2/C=C\O  29.7

---

C=CC(=C)CN(N)C(=O)Cl  0.0
C=CC(=C)C[NH2+]/N=C(\[O-])Cl  13.0
C=CC(=C)CO/C(Cl)=N\N  22.4